Easiest reactions found, calculated (electronic energies, gas phase; products apart; closed-shell steps only; from a machine-learned potential)

Reactions of C#C[Si@@H]1C[C@](Br)(C#N)S1
→ C#C[SiH](Br)CC(=S)C#N: barrier 151 ± 3 kJ/mol, ΔE = -61 ± 3 kJ/mol
→ C#C[SiH]=S.C=C(Br)C#N: barrier 173 ± 3 kJ/mol, ΔE = 116 ± 3 kJ/mol
→ Br.C#C[SiH]1C=C(C#N)S1: barrier 180 ± 9 kJ/mol, ΔE = 64 ± 3 kJ/mol

Reactions of C=C(CF)[C@@H](CN)[C@@H](C)NC
→ CN[C@H](C)[C@@H]1CNC[C@H]1CF: barrier 264 ± 3 kJ/mol, ΔE = -50 ± 3 kJ/mol
→ C=C(CF)C(=C)C(C)NC.N: barrier 266 ± 3 kJ/mol, ΔE = 58 ± 3 kJ/mol
→ C=C(CF)CC(C)NC.C=N: barrier 431 ± 3 kJ/mol, ΔE = 87 ± 3 kJ/mol
→ C.C=C(CF)/C(=C/NC)CN: barrier 434 ± 3 kJ/mol, ΔE = 51 ± 3 kJ/mol
→ CN[C@@H]1CC[C@@H](CF)[C@H]1CN: barrier 451 ± 3 kJ/mol, ΔE = -64 ± 3 kJ/mol

Reactions of NC[NH+]1CC1C1CCC1
→ CC(NC=[NH2+])C1CCC1: barrier 225 ± 3 kJ/mol, ΔE = -135 ± 3 kJ/mol
→ C/C(=[NH+]/CN)C1CCC1: barrier 248 ± 3 kJ/mol, ΔE = -94 ± 3 kJ/mol
→ C=[N+](CN)CC1CCC1: barrier 276 ± 3 kJ/mol, ΔE = -33 ± 3 kJ/mol